Loss of isocyanic acid: 6 computed examples (gas phase, no zero-point energy; products apart; machine-learned potential, ±0.6 kcal/mol)

(barrier, reaction energy; kcal/mol)
CNSC(O)(S)OC#N → CNSC(O)=S.N=C=O: 11, -25
CNSC(O)(S)OC#N → CNSC(=O)S.N=C=O: 20, -29
C=CC(F)(C=N)C(=N)O → C=C/C(F)=C\N.N=C=O: 27, 1
C=C(S)COC(=N)O → C=C(S)CO.N=C=O: 45, 3
C=CC(N=O)C(=N)O → C/C=C/N=O.N=C=O: 47, -4
C=CC(F)(C=N)C(=N)O → C/C=C(\F)C=N.N=C=O: 48, -4